Isomers by computed energy, eV (gas phase, electronic energies; best shapes found; machine-learned potential, ±0.03 eV)

| isomer | energy |
|---|---|
| CCC(CC)=NC(C)=S | 0.00 |
| C=C(CC)/N=C(\C)SC | 0.29 |
| CC/C(C)=N/C1(C)CS1 | 0.31 |
| C=C(/N=C(\C)CC)SC | 0.46 |
| CCC1=NC(C)(SC)C1 | 0.59 |